Calculated relative energies of isomers, kcal/mol (electronic energies, gas phase; best shapes found)

| isomer | energy |
|---|---|
| CNC=O | 0.0 |
| C=NCO | 25.7 ± 0.3 |
| CN1CO1 | 67.2 ± 0.3 |

---

| isomer | energy |
|---|---|
| CNCC1=CCNC1 | 0.0 |
| CN1CC12CCNC2 | 10.3 ± 0.6 |
| C=NC/C=C/CNC | 14.0 ± 0.6 |
| CNC[C@@H]1[C@H]2CN[C@@H]12 | 33.4 ± 0.6 |

---

| isomer | energy |
|---|---|
| C/C=C1/C=C(C=S)NCC1 | 0.0 |
| C/C=C1\CCNC(=C=S)C1 | 22.2 ± 0.7 |
| C=C/C(=C\C)CC(=N)C=S | 23.4 ± 0.7 |
| C=C[C@@]12CCN[C@]1(C=S)C2 | 27.9 ± 0.7 |

---

| isomer | energy |
|---|---|
| C[C@@H]1CN[C@@H](N)[C@H]1CN | 0.0 |
| CC[C@@]1(CN)CN[C@H]1N | 17.7 ± 0.6 |
| C/C=C(\CN)C(N)NC | 17.9 ± 0.6 |
| CC[C@@]1([C@@H](N)NC)CN1 | 24.4 ± 0.6 |

---

| isomer | energy |
|---|---|
| NC(=S)[C@@]1(N)[OH+][BH2-][C@]1(O)S | 0.0 |
| N/C(S)=C(/N)[OH+][BH2-]C(=O)S | 5.7 ± 0.7 |
| N/C([OH+][BH2-]C(=O)S)=C(/[NH3+])[S-] | 20.9 ± 0.7 |

---

| isomer | energy |
|---|---|
| C[C@@H]1OC[C@H]2C(=N)N=C[C@@H]12 | 0.0 |
| C=C1[C@@H](NC#N)CO[C@@H]1C | 17.4 ± 0.7 |
| CC1OCC=C1CNC#N | 17.5 ± 0.7 |
| CC1OCC=C1CN=C=N | 21.0 ± 0.7 |
| C=C/C(=C\CO)CN=C=N | 33.1 ± 0.7 |
| C[C@@H]1OC[C@H]2C(=N)N3C[C@]123 | 45.4 ± 0.7 |